Calculated reactions (gas phase, no zero-point energy)

# CCC#C/C(N=C(F)F)=N\S
→ CCC=C=C(N=S)N=C(F)F: activation energy 29.6 ± 2.1 kcal/mol
→ CCC#C/C(N=C(F)F)=[NH+]\[S-]: activation energy 50.0 ± 0.8 kcal/mol
→ CCC1=C=C(N=C(F)F)NS1: activation energy 59.0 ± 0.8 kcal/mol